Partners for C=NCC(F)(F)F: lowest computed barriers found (electronic energies, gas phase; relative to separate molecules; closed-shell steps only; from a machine-learned potential, ±0.03 eV)

barrier and reaction energy in eV
nitrone → CN1CN(CC(F)(F)F)CO1   0.52   -0.98
methyl azide → CN1CN(CC(F)(F)F)N=N1   0.88   -0.67
N,N-dimethylvinylamine → CC(C/N=C/C(F)(F)F)N(C)C   1.36   -0.78
imidazole → FC(F)(F)/C=N/CC1CN=CN1   1.77   -0.10
methanol → COCNCC(F)(F)F   1.82   -0.76
trimethylamine → CN(C)CN(C)CC(F)(F)F   2.93   -0.81